Calculated reaction path (electronic energies, gas phase; machine-learned potential, ±0.5 kcal/mol)

CC(N=O)NN → CC([N-]O)[NH+]=N ([1,5] hydrogen shift)

Reactant (Å):
C 0.5 -0.8 -1.4
C 0.1 0.2 -0.4
N 1.3 0.6 0.5
O 1.9 1.5 0.1
N -1.0 -0.2 0.5
N -1.3 0.7 1.4
H -0.3 -1.1 -2.0
H 0.9 -1.7 -0.8
H 1.3 -0.4 -2.0
H -0.2 1.2 -0.9
H -0.7 -1.1 0.9
H -0.8 0.7 2.3
H -2.3 0.6 1.7

Transition state (Å), 22.3 kcal/mol above it:
C 0.4 -1.0 -1.5
C 0.1 0.2 -0.5
N 1.2 0.3 0.4
O 1.0 1.5 1.1
N -0.9 -0.2 0.5
N -1.3 0.9 1.3
H -0.5 -1.2 -2.0
H 0.7 -1.9 -0.9
H 1.2 -0.7 -2.1
H -0.2 1.1 -1.0
H -0.6 -1.0 1.0
H -0.0 1.5 1.3
H -1.5 0.5 2.2

Product (Å), at 21.8 kcal/mol:
C 0.4 -1.0 -1.4
C 0.1 0.2 -0.5
N 1.3 0.4 0.4
O 1.1 1.5 1.1
N -0.9 -0.2 0.6
N -1.3 0.8 1.3
H -0.5 -1.2 -2.0
H 0.7 -1.9 -0.9
H 1.1 -0.7 -2.1
H -0.2 1.1 -0.9
H -0.6 -1.1 1.1
H 0.1 1.7 1.2
H -1.6 0.5 2.2

Bond lengths, start to saddle to product (Å; atoms in order): N6-H12 1.01, 1.39, 1.67; O4-H12 3.55, 1.11, 1.01


CCNC(C)(CC)CF → C=C.CCC(C)(N)CF (loss of ethylene)

Reactant (Å):
C -2.8 1.8 0.2
C -1.3 1.4 -0.1
N -1.0 0.1 0.4
C 0.4 -0.4 0.3
C 0.4 -1.7 1.0
C 0.6 -0.6 -1.2
C 1.9 -1.4 -1.5
C 1.4 0.5 1.0
F 2.6 0.0 1.0
H -3.4 1.0 -0.2
H -3.0 2.7 -0.2
H -2.9 1.8 1.3
H -1.1 1.4 -1.2
H -0.7 2.2 0.3
H -1.2 0.1 1.4
H 0.1 -1.6 2.1
H -0.3 -2.5 0.6
H 1.4 -2.2 1.1
H -0.2 -1.1 -1.6
H 0.7 0.4 -1.7
H 2.0 -1.5 -2.6
H 1.8 -2.5 -1.2
H 2.8 -1.0 -1.1
H 1.4 1.5 0.4
H 1.0 0.8 2.0

Transition state (Å), 71.1 kcal/mol above it:
C -2.7 1.6 -0.1
C -1.2 1.8 0.2
N -0.9 0.3 0.7
C 0.4 -0.4 0.4
C 0.3 -1.8 1.0
C 0.5 -0.4 -1.2
C 1.5 -1.4 -1.7
C 1.5 0.4 1.0
F 2.7 -0.2 0.8
H -1.9 0.1 0.3
H -3.0 1.9 -1.0
H -3.3 2.0 0.7
H -0.6 2.0 -0.7
H -0.9 2.5 1.0
H -1.0 0.3 1.7
H 0.1 -1.7 2.1
H -0.5 -2.3 0.5
H 1.2 -2.3 0.8
H -0.5 -0.8 -1.5
H 0.6 0.6 -1.6
H 1.5 -1.3 -2.8
H 1.3 -2.4 -1.5
H 2.5 -1.1 -1.4
H 1.6 1.4 0.5
H 1.4 0.6 2.0

Product (Å), at 16.5 kcal/mol:
C -3.3 3.6 -0.5
C -2.2 2.9 -0.2
N -0.5 0.0 0.9
C 0.6 -0.9 0.5
C 0.5 -2.3 1.1
C 0.6 -0.9 -1.0
C 1.8 -1.6 -1.6
C 1.8 -0.1 1.1
F 2.9 -0.9 1.1
H -1.4 -0.2 0.3
H -3.6 3.7 -1.5
H -3.9 4.1 0.3
H -1.6 2.5 -1.0
H -1.9 2.8 0.8
H -0.8 -0.1 1.9
H 0.4 -2.2 2.2
H -0.4 -2.8 0.7
H 1.4 -2.9 0.9
H -0.3 -1.4 -1.4
H 0.6 0.2 -1.4
H 1.7 -1.6 -2.7
H 1.9 -2.6 -1.3
H 2.8 -1.1 -1.4
H 2.0 0.8 0.6
H 1.6 0.1 2.1

Changing bonds at start, saddle and product (Å; atoms numbered as listed): C1-H10 1.09, 1.75, 4.40; C2-N3 1.46, 1.56, 3.54; N3-H10 2.67, 1.14, 1.01